Isomers by computed energy, kJ/mol (gas phase, no zero-point energy; best shapes found; from a machine-learned potential, ±3 kJ/mol)

O=C1CCC1OCCl  0
C=C1OCC1OCCl  78
C#CC(CO)OCCl  105
C=C=C(CO)OCCl  112

---

CC1=C[C@@H]([C@H](N)C(=O)Br)C1  0
C[C@@]12C=C[C@@H]1[C@H](N)[C@@H](Br)O2  33
C=C/C=C(/C)O/C(Br)=C/N  64
CC1(O/C(Br)=C/N)C=CC1  115

---

CC(=O)OCC(C#N)CO  0
CC(=O)OCC1COC1=N  52
CC(=O)OCC(=C=N)CO  107
CC1(O)N=C=C(CO)CO1  256

---

CCC(F)CN=C=O  0
CCC1(F)COC1=N  102
CCC(F)COC#N  113